Calculated reactions, lowest barriers found (gas phase, electronic energies; reactants and products apart; ±0.7 kcal/mol)

**CNC.[SiH3]c1ccccc1**
  CN(C)[SiH2]c1ccccc1.[H][H]   barrier 35.4 kcal/mol   ΔE = -9.3 kcal/mol
  CN(C)C1CC=CC=C1[SiH3]   barrier 59.4 kcal/mol   ΔE = +13.1 kcal/mol  (addition)
  CN(C)C1([SiH3])C=CC=CC1   barrier 68.0 kcal/mol   ΔE = +19.6 kcal/mol  (addition)

**CBC.Cc1ccccc1**
  CB(C)C1C=CCC=C1C   barrier 40.2 kcal/mol   ΔE = +0.5 kcal/mol  (addition)
  CB(C)[C@@H]1C=C[C@@H](C)C=C1   barrier 40.6 kcal/mol   ΔE = +3.1 kcal/mol  (addition)
  CB(C)C1(C)C=CCC=C1   barrier 43.8 kcal/mol   ΔE = +4.1 kcal/mol  (addition)
  CBCC1C=CCC=C1C   barrier 62.6 kcal/mol   ΔE = +13.4 kcal/mol  (addition)
  CBCC1C=CCC(C)=C1   barrier 62.7 kcal/mol   ΔE = +12.8 kcal/mol  (addition)
  CBCC1(C)C=CCC=C1   barrier 65.7 kcal/mol   ΔE = +14.5 kcal/mol  (addition)
  CBC[C@@H]1C=C[C@@H](C)C=C1   barrier 68.0 kcal/mol   ΔE = +15.1 kcal/mol  (addition)

**CBC.CCc1ccccc1**
  CCC1=CC(B(C)C)C=CC1   barrier 42.1 kcal/mol   ΔE = +1.2 kcal/mol  (addition)
  CCC1(B(C)C)C=CCC=C1   barrier 43.4 kcal/mol   ΔE = +4.2 kcal/mol  (addition)
  CBCC1C=CCC(CC)=C1   barrier 62.5 kcal/mol   ΔE = +13.5 kcal/mol  (addition)